Computed barriers for different R in [R]C1=CCC1 with hydroxyborane (addition) (gas phase, electronic energies; relative to separate molecules; closed-shell steps only; lowest routes found; ±0.6 kcal/mol)

R = isopropyl: BO.CC(C)C1=CCC1 → BO[C@H]1CC[C@@H]1C(C)C

barrier, kcal/mol
BO.C[Si](C)(C)C1=CCC1 → BO[C@H]1CC[C@@H]1[Si](C)(C)C: 47.9
BO.COC(=O)C1=CCC1 → BO[C@H]1CC[C@@H]1C(=O)OC: 51.1
BO.CP(C)C1=CCC1 → BO[C@H]1CC[C@@H]1P(C)C: 52.1
BO.NCC1=CCC1 → BO[C@H]1CC[C@@H]1CN: 53.4
BO.ClC1=CCC1 → BO[C@H]1CC[C@@H]1Cl: 56.2
BO.CC(C)C1=CCC1 → BO[C@H]1CC[C@@H]1C(C)C: 59.9